Calculated barriers for different R in [R]CC=C=O with phosphaethene (addition) (gas phase, no zero-point energy; relative to separate molecules; lowest routes found; machine-learned potential, ±3 kJ/mol)

R = cyanomethyl: C=P.N#CCCC=C=O → C=PC(C=O)CCC#N

barrier, kJ/mol
C=P.CCCC=C=O → C=PC(C=O)CCC: 109
C=P.O=C=CCCCl → C=PC(C=O)CCCl: 109
C=P.NC(=O)CC=C=O → C=PC(C=O)CC(N)=O: 109
C=P.O=C=CCS → C=PC(C=O)CS: 109
C=P.CC(=O)CC=C=O → C=PC(C=O)CC(C)=O: 110
C=P.N#CCCC=C=O → C=PC(C=O)CCC#N: 125